Computed reactions, easiest found (gas phase, no zero-point energy; relative to separate molecules; ±3 kJ/mol)

Reactant: C#C/C=C\F.OC1=CC/1=N\P
Product: O[C@@]12C=C=C[C@@H](F)[C@@H]1/C2=N\P
Barrier: 131 kJ/mol
Reaction energy: -100 kJ/mol